Calculated relative energies of isomers, kcal/mol (gas phase, no zero-point energy; best shapes found; machine-learned potential, ±0.2 kcal/mol)

C#CC(C)=O < C#CCC=O < C#CC1CO1 < C1=CCOC=1
0.0, 4.2, 27.9, 41.8